Computed reactions and their energies (gas phase, no zero-point energy; relative to separate molecules; products apart, ions in contact; from a machine-learned potential)

Reactions of O=C(O)CC(=O)CC(O)C1CC1
  C=C(O)CC(O)C1CC1.O=C=O   ΔE = +5.5 ± 0.5 kcal/mol  (loss of carbon dioxide)
  C=C(O)CC(=O)O.O=CC1CC1   ΔE = +21.1 ± 0.5 kcal/mol
  O=C(O)/C=C(/O)CC(O)C1CC1   ΔE = +1.1 ± 0.5 kcal/mol  ([1,3] hydrogen shift)
  O=C(O)/C=C(\O)CC(O)C1CC1   ΔE = -1.1 ± 0.5 kcal/mol  ([1,3] hydrogen shift)
  CCC(C=O)CC(=O)CC(=O)O   ΔE = -17.1 ± 0.5 kcal/mol
  CC(=O)CC(O)C1CC1.O=C=O   ΔE = -9.0 ± 0.5 kcal/mol  (loss of carbon dioxide)
  CCCC(=O)CC(=O)CC(=O)O   ΔE = -20.9 ± 0.5 kcal/mol

Reactions of C=C1CC(N)=N1.N#COC(=O)S
  C=C1CC(N)=[NH+]1.N#C[O-].O=C=S   ΔE = -46.1 ± 0.8 kcal/mol
  C=C1C=C(N)N1C(=N)OC(=O)S   ΔE = -15.5 ± 0.8 kcal/mol  (addition)
  C=C1CC(NC(=N)OC(=O)S)=N1   ΔE = -28.4 ± 0.8 kcal/mol  (addition)

Reactions of NC1(CO)C=CC=C1
  NC1=CC=CC1CO   ΔE = -5.5 ± 0.6 kcal/mol  ([1,5] shift of a group)
  C=O.NC1=CCC=C1   ΔE = +15.3 ± 0.6 kcal/mol  (loss of formaldehyde)
  NC1C=CC=C1CO   ΔE = +0.1 ± 0.6 kcal/mol  ([1,5] shift of a group)
  N[C@]12CC=C[C@H]1OC2   ΔE = +9.9 ± 0.6 kcal/mol
  N[C@]12C=CC[C@H]1OC2   ΔE = +8.3 ± 0.6 kcal/mol
  N.OC=C1C=CC=C1   ΔE = +3.8 ± 0.6 kcal/mol  (loss of ammonia)

Reactions of CCC(=O)NC.NNCCN=S
  CCC(O)(NC)S/N=C/CNN   ΔE = -12.7 ± 2.2 kcal/mol  (addition)
  CCC(NC)OS/N=C/CNN   ΔE = -3.1 ± 2.2 kcal/mol  (addition)